[R]CC(O)(O)F (loss of water): computed barriers for 5 substituents R (gas phase, electronic energies; products apart; lowest routes found)

R = acetamido: CC(=O)NCC(O)(O)F → CC(=O)NCC(=O)F.O

| R | barrier (kcal/mol) | reaction energy (kcal/mol) |
|---|---|---|
| oxiranyl | 44.0 ± 0.6 | 8.7 ± 0.6 |
| H | 44.8 ± 0.4 | 4.8 ± 0.3 |
| 4-(trifluoromethyl)phenyl | 49.1 ± 1.1 | 7.7 ± 1.1 |
| trimethylsilyl | 44.5 ± 0.6 | 1.6 ± 0.6 |
| acetamido | 42.7 ± 0.6 | 10.7 ± 0.6 |